Computed activation energies (electronic energies, gas phase; relative to separate molecules)

Start: C=C/C=C\OC.NC1CS1
→ C=CC(COC)S/C=C/N: activation energy 188 ± 3 kJ/mol
→ C/C=C/C=[O+]/C.N/C=C/[S-]: activation energy 227 ± 9 kJ/mol